Calculated reactions, lowest barriers found (electronic energies, gas phase; products apart)

reactant: C=NC1N=C=C(C)O1
product: C=NC=[N+]=C=C(C)[O-]
barrier: 1.2 ± 0.6 kcal/mol
reaction energy: -29.4 ± 0.6 kcal/mol

reactant: C=NC1N=C=C(C)O1
product: C=N/C=[O+]/[C-](C)C#N
barrier: 18.9 ± 2.1 kcal/mol
reaction energy: -20.0 ± 2.1 kcal/mol

reactant: C=NC1N=C=C(C)O1
product: C#N.Cc1cnco1
barrier: 33.6 ± 0.8 kcal/mol
reaction energy: -72.3 ± 0.6 kcal/mol

reactant: CC(C)(O)SC#CS
product: CC(C)=O.S=C=CS
barrier: 27.8 ± 0.6 kcal/mol
reaction energy: +1.8 ± 0.6 kcal/mol

reactant: CC(C)(O)SC#CS
product: CC(C)(O)[S+]=C=C[S-]
barrier: 40.8 ± 0.6 kcal/mol
reaction energy: +16.5 ± 0.6 kcal/mol

reactant: CC(C)(O)SC#CS
product: CC(C)(O)SC1=CS1
barrier: 41.7 ± 0.6 kcal/mol
reaction energy: +14.6 ± 0.6 kcal/mol

reactant: CC(C)(O)SC#CS
product: CC(C)=O.SC#CS
barrier: 41.9 ± 0.6 kcal/mol
reaction energy: +16.5 ± 0.6 kcal/mol

reactant: CC(C)(O)SC#CS
product: C=C(C)O.S=C=CS
barrier: 42.3 ± 0.6 kcal/mol
reaction energy: +12.8 ± 0.6 kcal/mol